Calculated reactions, lowest barriers found (electronic energies, gas phase; relative to separate molecules; products apart, ions in contact)

CCO.N#C[N+](=O)[O-]
- CCO[N+]([O-])(O)C#N: barrier 42.9 ± 0.6 kcal/mol   energy change 31.1 ± 0.6 kcal/mol  (addition)
- CC[O-].N#C[N+](=O)O: barrier 50.6 ± 2.1 kcal/mol   energy change 47.6 ± 2.1 kcal/mol  (hydrogen transfer between molecules)
- N#CN(O)OCCO: barrier 51.0 ± 2.1 kcal/mol   energy change -11.4 ± 0.6 kcal/mol  (addition)


NCC=S.O=C(F)CF
- N/C=C/SC(O)(F)CF: barrier 28.0 ± 0.6 kcal/mol   energy change -11.4 ± 0.6 kcal/mol  (addition)
- NCCSO/C(F)=C/F: barrier 43.5 ± 0.6 kcal/mol   energy change 20.5 ± 0.6 kcal/mol  (addition)


N#CC(F)F.c1ccncc1
- FC(F)C1=N[C@H]2C=C[C@@H]1C=N2: barrier 32.8 ± 0.8 kcal/mol   energy change 6.8 ± 0.8 kcal/mol  ([4+2] cycloaddition)
- FC(F)C1=N[C@H]2C=C[C@@H]1N=C2: barrier 35.6 ± 0.8 kcal/mol   energy change 7.7 ± 0.8 kcal/mol  ([4+2] cycloaddition)
- FC(F)=C=NC1C=CC=NC1: barrier 70.0 ± 0.8 kcal/mol   energy change 49.8 ± 0.8 kcal/mol  (addition)
- FC(F)=C=NC1CC=CC=N1: barrier 70.0 ± 0.8 kcal/mol   energy change 46.5 ± 0.8 kcal/mol  (addition)
- FC(F)=C=NC1C=NC=CC1: barrier 70.7 ± 0.8 kcal/mol   energy change 50.5 ± 0.8 kcal/mol  (addition)
- N#CC(F)(F)C1C=CCN=C1: barrier 72.9 ± 0.8 kcal/mol   energy change 5.5 ± 0.8 kcal/mol  (addition)


N#CCF.O
- N=C(O)CF: barrier 53.9 ± 0.3 kcal/mol   energy change -14.7 ± 0.3 kcal/mol  (addition)
- F.N#CCO: barrier 68.4 ± 0.4 kcal/mol   energy change -2.3 ± 0.4 kcal/mol
- N=C(F)CO: barrier 68.6 ± 0.4 kcal/mol   energy change -10.4 ± 0.3 kcal/mol
- O/N=C/CF: barrier 90.7 ± 0.4 kcal/mol   energy change 27.0 ± 0.4 kcal/mol  (addition)